Calculated relative energies of isomers, kcal/mol (electronic energies, gas phase; best shapes found; from a machine-learned potential)

| isomer | energy |
|---|---|
| CC1(C=O)CCCCN1 | 0.0 |
| C[C@]12CC[C@H](CN1)OC2 | 5.1 ± 0.6 |
| CC1(CO)CCC=CN1 | 6.3 ± 0.6 |
| CC1=COC(CN)CC1 | 8.5 ± 0.7 |
| CCC1CN=C(C)CO1 | 9.2 ± 0.6 |
| C=C1CCC(CN)OC1 | 14.2 ± 0.6 |

---

| isomer | energy |
|---|---|
| C[C@H]1C(C)(C)O[C@H](O)[C@]1(N)S | 0.0 |
| C[C@H]([C@@H](N)S)C(C)(C)OC=O | 1.0 ± 0.8 |
| CCC(C)(C)OC(O)C(N)=S | 2.8 ± 0.8 |
| CC(C(N)=S)C(C)(C)OCO | 3.8 ± 0.8 |
| C[C@@H](C(C)(C)O)[C@@](N)(S)C=O | 6.1 ± 0.8 |
| C[C@H]1C(C)(C)O[C@H](O)[C@]1([NH3+])[S-] | 15.2 ± 0.8 |

---

| isomer | energy |
|---|---|
| C[C@H](N)[C@@H](O)C(=S)C=O | 0.0 |
| C[C@H](N)[C@H]1O[C@H](O)C1=S | 14.4 ± 0.6 |
| C[C@H](N)[C@H]1O[C@]2(O)S[C@H]12 | 19.4 ± 0.6 |

---

| isomer | energy |
|---|---|
| C=C1O[C@@H](C)O[C@@]1(N)F | 0.0 |
| C#C[C@](N)(F)O[C@H](C)O | 29.3 ± 0.6 |
| CC(O)OC=C=C(N)F | 36.3 ± 0.6 |

---

| isomer | energy |
|---|---|
| C=C(S)C1(CB(C)N)CN1 | 0.0 |
| C=C(S)C1(CNBC)CN1 | 14.7 ± 0.7 |
| C[BH-]1[NH2+]C1/C(C=N)=C(/C)S | 20.0 ± 0.7 |
| C=N/C(=C(\C)S)C1[NH2+][BH-]1C | 29.5 ± 0.7 |
| C=C(S)C1(C2[NH2+][BH-]2C)CN1 | 41.3 ± 0.7 |
| C=C(S)C1(C2[NH2+][BH-]2C)[CH-][NH2+]1 | 84.4 ± 0.7 |

---

| isomer | energy |
|---|---|
| CCN[C@]1(C)S[C@@]1(C)Br | 0.0 |
| C=C(Br)C(C)(S)NCC | 4.8 ± 0.6 |
| C=C(Br)C(C)([S-])[NH2+]CC | 17.6 ± 0.6 |

---

| isomer | energy |
|---|---|
| CS(=O)(=O)CCCOC(F)(F)F | 0.0 |
| CS(=O)(O)=CCCOC(F)(F)F | 44.7 ± 0.9 |
| C=S(=O)(O)CCCOC(F)(F)F | 46.0 ± 0.8 |
| C=S(C)(=O)OCCOC(F)(F)F | 55.8 ± 0.8 |
| CS1(=O)(O)CCC1OC(F)(F)F | 66.2 ± 0.8 |

---

| isomer | energy |
|---|---|
| CCCOc1ccccc1 | 0.0 |
| CCC1OC12C=CCC=C2 | 34.2 ± 0.4 |
| CCCOC1=C=CC=CC1 | 70.5 ± 0.4 |
| CCCOC1=CC=C=CC1 | 76.1 ± 0.4 |

---

| isomer | energy |
|---|---|
| C[C@]1(C=O)NSN(N)[C@H]1O | 0.0 |
| C[C@@]1(N=S)[C@@H](O)NN[C@H]1O | 14.5 ± 2.1 |
| C[C@](C=O)(N=S)[C@H](O)NN | 20.2 ± 2.1 |

---

| isomer | energy |
|---|---|
| NC(=O)C#CCl | 0.0 |
| ClC1=C=CNO1 | 61.5 ± 0.4 |
| ClC#CC1NO1 | 70.5 ± 0.4 |